[R]COS(=O)(=O)O: computed barriers against R (gas phase, electronic energies; closed-shell steps only; lowest routes found; from a machine-learned potential)

R = dimethylphosphino: CP(C)COS(=O)(=O)O → CP(C)C1OS1(=O)(O)O

| R | barrier (kJ/mol) | reaction energy (kJ/mol) |
|---|---|---|
| trifluoromethoxy | 337 ± 3 | +308 ± 7 |
| trimethylsilyl | 331 ± 3 | +244 ± 3 |
| H | 343 ± 2 | +253 ± 2 |
| amino | 336 ± 2 | +255 ± 8 |
| methyl | 346 ± 2 | +242 ± 2 |
| chloro | 317 ± 2 | +246 ± 2 |
| dimethylphosphino | 331 ± 3 | +236 ± 3 |